Calculated relative energies of isomers, kcal/mol (gas phase, electronic energies; best shapes found; from a machine-learned potential, ±0.6 kcal/mol)

isomer,energy
O[C@@H]1NC=NO[C@@H]1O,0.0
O=CC(O)N/C=N\O,7.3
O=CC(O)N/C=[NH+]\[O-],14.2
O[C@@H]1N[C]NO[C@@H]1O,25.0
O=CC(O)NCN=O,29.9